Ring closure (ring of 4), calculated (gas phase, no zero-point energy; closed-shell steps only; from a machine-learned potential, ±0.6 kcal/mol)

(barrier, reaction energy; kcal/mol)
CC1=C/C(=C(\C)O)C1=S | CC1=CC2=C1SC2(C)O | 68.0 | +63.8
C=CC=C=C1OC(C)(O)CS1 | CC1(O)CS/C(=C2\C=CC2)O1 | 38.0 | -5.6
C/C=C(\Br)S/C(Br)=C(/C)C=O | C/C=C(\Br)SC1(Br)OC=C1C | 49.2 | +25.3
C=NC(=C=S)CC | CCC1=NCC1=S | 27.5 | -6.1
C=C1C=COPC1=C=O | O=C1CC2=C1POC=C2 | 31.0 | +7.2
C=C(N)/C(F)=N/CCO | NC1=C(F)N(CCO)C1 | 57.9 | +30.0